Computed activation energies (gas phase, electronic energies; ±2 kJ/mol)

Start: O=CC/N=C\CO

| product | barrier (kJ/mol) | kind |
|---|---|---|
| OCC1N=CCO1 | 217 |  |

Start: C=NCC(C)=O

| product | barrier (kJ/mol) | kind |
|---|---|---|
| C#N.C=C(C)O | 217 | loss of hydrogen cyanide |
| C=C1CNCO1 | 220 |  |
| CC12CN1CO2 | 230 |  |
| CC1C=NCO1 | 240 |  |
| C=N/C=C(\C)O | 265 | [1,3] hydrogen shift |
| C=NCC(=C)O | 291 | [1,3] hydrogen shift |
| C=C=O.C=NC | 297 | loss of ketene |

Start: FC(F)(F)OC/N=C/S

| product | barrier (kJ/mol) | kind |
|---|---|---|
| FC(F)(F)OCNC=S | 132 | [1,3] hydrogen shift |
| C=NC(F)S.O=C(F)F | 222 |  |
| S.[C-]#[N+]COC(F)(F)F | 279 | loss of hydrogen sulfide |
| FC(F)(F)OCN=C=S.[H][H] | 346 | loss of hydrogen |

Start: COC(=O)C/N=C/O

| product | barrier (kJ/mol) | kind |
|---|---|---|
| COC(=O)CNC=O | 146 | [1,3] hydrogen shift |
| CO[C@@H]1C=N[C@H](O)O1 | 288 |  |
| CO/C([O-])=C/[NH+]=C/O | 297 | [1,2] hydrogen shift |
| CO/C(O)=C\N=C\O | 297 | [1,3] hydrogen shift |
| CO[C@@H]1C=N[C@@H](O)O1 | 328 |  |
| C=C(O)OC.N#CO | 341 |  |
| C=O.O[C]C/N=C/O | 451 | loss of formaldehyde |